Isomers by computed energy, eV (gas phase, electronic energies; best shapes found; ±0.013 eV)

CCC1CC=CO1  0.00
CCC/C=C\C=O  0.08
C/C=C/CCC=O  0.10
CC/C=C\CC=O  0.19
C/C=C/C/C=C\O  0.41
C/C=C\C/C=C\O  0.46
CCC1C=C[CH-][OH+]1  3.27